Ring closure (ring of 4): 6 computed examples (electronic energies, gas phase; closed-shell steps only; ±0.6 kcal/mol)

reaction energy in kcal/mol
C/C(Br)=N\C(O)=C\S>>C[C@@]1(Br)N=C(O)[C@H]1S  -2
N=CC(=S)C(F)=S>>FC(=S)C1=CNS1  +7
C=C/C(SC)=C1\CN1C>>CSC1=CCC12CN2C  0
C=C(C)/C(Cl)=C(/C=C\F)OC>>COC1(/C=C\F)CC(C)=C1Cl  +3
C=CC(=O)B1CCS1>>C1=C(B2CCS2)OC1  +20
C=CC1=C(CCC)C1Cl>>CCC[C@@]12CC=C1[C@@H]2Cl  +46